Calculated reaction path (gas phase, electronic energies; ±1.5 kJ/mol)

CCOC(=O)OCOC → C=C.COCOC(=O)O (loss of ethylene)

Start (Å)
C 3.14 -1.10 -0.34
C 1.92 -1.15 -1.23
O 1.05 -0.02 -0.99
C 0.27 -0.13 0.08
O 0.21 -1.08 0.81
O -0.44 0.99 0.18
C -1.36 1.06 1.28
O -2.41 1.87 0.92
C -3.26 1.28 -0.05
H 3.82 -1.90 -0.61
H 2.85 -1.23 0.70
H 3.65 -0.15 -0.45
H 1.35 -2.07 -1.09
H 2.19 -1.05 -2.28
H -0.86 1.52 2.12
H -1.68 0.04 1.52
H -4.08 1.97 -0.20
H -3.64 0.32 0.31
H -2.73 1.13 -0.99

Saddle point (Å), 213 kJ/mol above the start
C 3.11 -1.22 -0.26
C 2.61 -0.91 -1.53
O 0.81 -0.11 -1.42
C 0.35 0.03 -0.27
O 0.88 -0.40 0.80
O -0.81 0.69 -0.18
C -1.38 0.80 1.14
O -2.46 1.65 1.07
C -3.53 1.12 0.31
H 3.17 -2.26 0.01
H 2.02 -0.84 0.39
H 3.88 -0.57 0.14
H 2.19 -1.68 -2.15
H 2.92 -0.02 -2.04
H -0.65 1.24 1.82
H -1.67 -0.20 1.47
H -4.37 1.80 0.44
H -3.81 0.13 0.68
H -3.27 1.05 -0.75

Product (Å), 68 kJ/mol from the start
C 3.67 -1.61 -0.05
C 3.24 -1.34 -1.29
O 0.49 0.28 -1.84
C 0.07 0.34 -0.72
O 0.67 -0.20 0.36
O -1.07 0.96 -0.40
C -1.49 0.98 0.98
O -2.61 1.76 1.07
C -3.75 1.17 0.45
H 3.50 -2.58 0.40
H 1.49 -0.61 0.04
H 4.21 -0.88 0.53
H 2.71 -2.07 -1.87
H 3.41 -0.38 -1.74
H -0.72 1.43 1.59
H -1.68 -0.06 1.29
H -4.59 1.82 0.67
H -3.93 0.17 0.85
H -3.61 1.10 -0.63

Changing bonds at start, saddle and product (Å; atoms numbered as listed): C1–H11 1.09, 1.32, 2.40; C2–O3 1.44, 1.98, 3.25; O5–H11 2.65, 1.29, 0.97